[R]C1=CC(=O)OC1=O with methylborane: computed barriers for 5 substituents R (gas phase, no zero-point energy; relative to separate molecules; lowest routes found; ±0.8 kcal/mol)

R = mercapto: BC.O=C1C=C(S)C(=O)O1 → CBOC(=O)/C=C(/S)C=O

| R | barrier (kcal/mol) | reaction energy (kcal/mol) |
|---|---|---|
| methylthio | 12 | -33 |
| methoxy | 14 | -34 |
| hydroxymethyl | 14 | -34 |
| mercapto | 15 | -32 |
| hydroxy | 17 | -31 |